Isomers by computed energy, kJ/mol (electronic energies, gas phase; best shapes found; ±3 kJ/mol)

CON1BOCC1=O  0
CO/N=C1/COBO1  6
CONBOC=C=O  181

N/C=C1/C[C@H](S)C[C@H](Cl)C1  0
C=C(S)C/C(=C/N)CCCl  90
C=C1CC(CN)(CCCl)S1  91
C=C(S)/C=C(/CN)CCCl  109
N[C@H]1C[C@]2(S)C[C@]12CCCl  141